Lowest calculated barriers found (gas phase, no zero-point energy; reactants and products apart; closed-shell steps only; machine-learned potential)

CC1(O)[BH2-][SH+]N1.NP1C=NC1=O

| product | barrier (kcal/mol) | reaction energy (kcal/mol) |
|---|---|---|
| C=NC([O-])=P(=[NH2+])OC1(C)[BH2-][SH+]N1 | 38.5 ± 0.8 | -32.6 ± 0.8 |
| CC1(OP(=[NH2+])=C/N=C/[O-])[BH2-][SH+]N1 | 46.1 ± 0.9 | -31.1 ± 0.8 |
| CC1(OP(=[NH2+])=C/N=C\[O-])[BH2-][SH+]N1 | 50.8 ± 0.9 | -30.4 ± 0.8 |

CB(N)N1COC=C1C

| product | barrier (kcal/mol) | reaction energy (kcal/mol) |
|---|---|---|
| C[BH-](N)[n+]1cocc1C | 56.0 ± 0.6 | 19.3 ± 0.6 |
| CB=N.CC1=NCOC1 | 65.7 ± 0.7 | 42.2 ± 0.6 |
| CB(N)[N+]1=COC[C-]1C | 65.8 ± 0.6 | 38.8 ± 0.6 |

BPC=C.FC1(Cl)O[SiH2]1

| product | barrier (kcal/mol) | reaction energy (kcal/mol) |
|---|---|---|
| C=CPBC(F)(Cl)O[SiH3] | -2.5 ± 0.6 | -49.3 ± 0.6 |

CC1=C(C=O)N1.FC1[C-]2[S+]3NC213

| product | barrier (kcal/mol) | reaction energy (kcal/mol) |
|---|---|---|
| C[C@]1([C@]23N[S+]=C2[C@@H]3F)N/C1=C\[O-] | 2.6 ± 0.8 | -39.2 ± 2.4 |

P/N=C/CS

| product | barrier (kcal/mol) | reaction energy (kcal/mol) |
|---|---|---|
| P=NC1CS1.[H][H] | 58.0 ± 0.4 | 37.3 ± 0.4 |
| [PH2]#[N+]CC[S-] | 59.5 ± 2.0 | 52.2 ± 2.0 |
| PN/C=C/S | 62.6 ± 0.4 | 0.1 ± 0.3 |
| PN/C=C\S | 65.8 ± 0.3 | -2.4 ± 0.3 |
| C=CN=P.S | 66.5 ± 0.4 | 21.9 ± 0.3 |

C[C@]1(Br)[C@@H](CN)CC[C@@H]1N

| product | barrier (kcal/mol) | reaction energy (kcal/mol) |
|---|---|---|
| Br.CC1=C(N)CCC1CN | 40.6 ± 0.7 | 13.9 ± 0.7 |
| C[C@]1([C@@H](Br)CN)CC[C@@H]1N | 66.2 ± 0.7 | 17.2 ± 0.7 |
| C[C@H](Br)[C@@H](CN)CCC=N | 100.2 ± 0.7 | 15.2 ± 0.7 |
| CC[C@H](CN)[C@](C)(Br)C=N | 100.8 ± 0.7 | 15.4 ± 0.7 |

C1=CN2NC12.NC1=CSN1

| product | barrier (kcal/mol) | reaction energy (kcal/mol) |
|---|---|---|
| N=C1NS[C@H]1[C@@H]1CN2N[C@H]12 | 27.9 ± 0.8 | -47.6 ± 0.7 |

C=CC(N)(F)OC

| product | barrier (kcal/mol) | reaction energy (kcal/mol) |
|---|---|---|
| C=CC(=N)OC.F | 38.8 ± 0.5 | 6.6 ± 0.5 |
| C=C=C(N)OC.F | 40.1 ± 0.5 | 35.5 ± 0.5 |
| C/C=C(/N)F.C=O | 51.5 ± 0.5 | 18.5 ± 0.5 |
| C=CC(=N)F.CO | 58.0 ± 0.5 | 15.3 ± 0.5 |
| C=CC(N)=O.CF | 72.2 ± 0.5 | -1.1 ± 0.5 |
| C=C=C(N)F.CO | 78.3 ± 0.5 | 44.5 ± 0.5 |
| CO[C@]1(F)N[C@@H]1C | 79.6 ± 0.5 | 16.4 ± 0.5 |
| C=C.COC(=N)F | 98.4 ± 0.5 | 16.1 ± 0.5 |

NC(N)O

| product | barrier (kcal/mol) | reaction energy (kcal/mol) |
|---|---|---|
| N.NC=O | 40.6 ± 0.3 | -1.5 ± 0.3 |
| N=CN.O | 45.3 ± 0.3 | 8.2 ± 0.3 |
| N.N=CO | 54.8 ± 0.3 | 9.2 ± 0.3 |
| NC(N)=O.[H][H] | 71.7 ± 0.3 | 2.2 ± 0.3 |
| N=C(N)O.[H][H] | 85.1 ± 0.3 | 17.0 ± 0.3 |

C/C=C(\Br)CF.C=NC1CC1=N

| product | barrier (kcal/mol) | reaction energy (kcal/mol) |
|---|---|---|
| C=N[C@H]1C[C@]1(N)[C@@H](C)/C(Br)=C/F | 31.8 ± 0.8 | -32.2 ± 0.8 |
| CCC(Br)(CF)C/N=C1/CC1=N | 36.9 ± 0.8 | -18.5 ± 0.8 |
| C=C[C@](Br)(CF)N[C@H]1C[C@H]1N=C | 38.5 ± 0.9 | -28.7 ± 0.8 |
| C=C[C@](Br)(CF)N(C)[C@@H]1CC1=N | 45.2 ± 0.8 | -17.4 ± 0.8 |
| C=NC1=C(NC(Br)(CC)CF)C1 | 52.7 ± 0.9 | -9.7 ± 0.8 |

CN(Br)P(F)N=C=O

| product | barrier (kcal/mol) | reaction energy (kcal/mol) |
|---|---|---|
| C=NBr.O=C/N=P\F | 51.3 ± 0.6 | 46.4 ± 0.6 |
| CN=P(F)(Br)N=C=O | 55.2 ± 2.1 | -25.4 ± 0.6 |
| CN(Br)P(F)OC#N | 59.1 ± 0.6 | 22.4 ± 0.6 |
| CN(Br)/P=N\C(=O)F | 64.4 ± 0.6 | 32.5 ± 0.6 |

CC1=CC=N[C@H](C)[C@@H]1C

| product | barrier (kcal/mol) | reaction energy (kcal/mol) |
|---|---|---|
| CC1=NC=C[C@@H](C)[C@H]1C | 42.0 ± 0.6 | 0.1 ± 0.6 |
| C/C=N/C=C\C(C)=C\C | 42.4 ± 0.6 | 18.4 ± 0.6 |
| CC1C=NC=CC1(C)C | 60.2 ± 0.6 | 3.7 ± 0.6 |
| CC1=CC(C)N(C)C=C1 | 68.4 ± 0.7 | 7.7 ± 0.6 |
| C[C@H]1NC=C[C@@]2(C)C[C@@H]12 | 68.7 ± 0.7 | 11.0 ± 0.6 |
| C[C@H]1[C@H]2C[C@]1(C)CC=N2 | 78.6 ± 2.1 | 10.2 ± 0.6 |